Easiest reactions found, calculated (gas phase, no zero-point energy; products apart; ±0.02 eV)

reaction, barrier, reaction energy (eV)
CC1=CC1B(O)O >> CC1=CC1.O=BO  1.79  1.16
CC1=CC1B(O)O >> C=C1C=C1B(O)O.[H][H]  3.30  1.65
CC1=CC1B(O)O >> C=C=CCB(O)O  3.55  -0.79
COC1C=C1c1ccc(F)cc1 >> C=O.Fc1ccc(C2=CC2)cc1  1.96  0.61
COC1C=C1c1ccc(F)cc1 >> C=O.Fc1ccc(C2C=C2)cc1  2.19  0.78
COC1C=C1c1ccc(F)cc1 >> COC1=CC/1=C1\C=CC(F)=CC1  3.63  1.57
CC(=O)OC1C=C1F >> CC(=O)OC1(F)C=C1  1.00  -0.43
CC(=O)OC1C=C1F >> CC(=O)/C=C(/F)C=O  1.72  -1.41
CC(=O)OC1C=C1F >> CC(=O)O/C=C\[C]F  2.04  0.74
CC(=O)OC1C=C1F >> C=C1O[C@@H]2C[C@]2(F)O1  2.61  -0.22
CC(=O)OC1C=C1F >> C=C(O)OC1C=C1F  3.23  1.12
CC(=O)OC1C=C1F >> C=C=O.OC1C=C1F  3.32  1.69